Calculated reactions and barriers (gas phase, electronic energies; reactants and products apart; from a machine-learned potential, ±0.6 kcal/mol)

C[Si](C)(C)C[C:1](=O)[Cl:2].[BrH:3]>>C[Si](C)(C)C[C:1](=O)[Br:3].[ClH:2]
broken C1-Cl2, Br3-H4; formed C1-Br3, Cl2-H4
barrier 18.8 kcal/mol, energy change -1.5 kcal/mol

C[Si](C)(C)C[C:1](Cl)=[O:2].[BrH:3]>>C[Si](C)(C)C[C:1](Cl)([OH:2])[Br:3]
broken Br3-H4; formed C1-Br3, O2-H4
barrier 26.9 kcal/mol, energy change 3.0 kcal/mol

C[Si:1](C)(CC(=O)Cl)[CH3:2].[BrH:3]>>C[Si:1](C)(CC(=O)Cl)[Br:3].[CH4:2]
broken Si1-C2, Br3-H4; formed Si1-Br3, C2-H4
barrier 36.6 kcal/mol, energy change -25.8 kcal/mol